Loss of ammonia, calculated barrier (electronic energies, gas phase; closed-shell steps only; machine-learned potential, ±0.6 kcal/mol)

(barrier; kcal/mol)
C=C(O)CC(C)(C)N | C=C(C)CC(=C)O.N | 80.8
C/C(=C/O)C(N)(N)O | C/C(=C/O)C(=N)O.N | 51.1
CO[C@](N)(F)[C@@H](C)CCl | CO/C(F)=C(\C)CCl.N | 80.7
C[C@](N)(NCO)[C@@H]1CO1 | C/C(=N\CO)C1CO1.N | 53.6
NC(O)C#CC1=CC1 | N.O=CC#CC1=CC1 | 41.9
C=COC(N)(O)CC | C=COC(=O)CC.N | 39.5
CCC(C)(C)CCNSN | CCC(C)(C)CCN=S.N | 54.3
C=CC(CN)[SiH2]F | C=CC(=C)[SiH2]F.N | 56.9
CC(N)C(=O)NNCSN | C=CC(=O)NNCSN.N | 79.7
CCN(N)CC(=O)C(C)=N | C/C=N\CC(=O)C(C)=N.N | 75.7
CC(N)C(=O)NNCSN | CC(N)C(=O)NNC=S.N | 65.3
C/C(=C/O)C(N)(N)O | C/C(=C/O)C(N)=O.N | 42.4